Calculated start, saddle point and product (gas phase, electronic energies; machine-learned potential, ±0.03 eV)

OC1CN=CSC1=S → S=C(S)C1CN=CO1

13
reactant, positions in Å
O 1.663 0.200 -0.772
C 0.910 -0.207 0.353
C -0.212 -1.154 -0.034
N -1.146 -0.590 -1.002
C -1.491 0.623 -0.875
S -0.998 1.798 0.361
C 0.374 1.007 1.093
S 1.037 1.608 2.441
H 1.054 0.401 -1.490
H 1.604 -0.705 1.025
H 0.219 -2.054 -0.466
H -0.777 -1.444 0.857
H -2.210 1.049 -1.568

13
transition state, 2.11 eV above the reactant
O 0.816 0.282 -1.211
C 0.827 -0.030 0.168
C -0.097 -1.250 0.352
N -1.265 -0.913 -0.457
C -1.274 -0.038 -1.250
S -0.435 2.383 0.105
C 0.293 1.142 1.010
S 0.451 1.004 2.643
H 0.645 1.268 -1.215
H 1.831 -0.299 0.488
H 0.319 -2.167 -0.060
H -0.371 -1.380 1.394
H -1.715 0.526 -2.046

13
product, -0.05 eV relative to the reactant
O 0.455 0.269 -1.253
C 0.703 -0.090 0.121
C -0.435 -1.095 0.447
N -1.201 -1.215 -0.795
C -0.643 -0.451 -1.629
S -0.159 2.527 0.604
C 0.697 1.096 1.059
S 1.383 0.954 2.527
H -0.387 2.176 -0.670
H 1.687 -0.547 0.176
H -0.040 -2.064 0.737
H -1.080 -0.735 1.247
H -0.953 -0.293 -2.651

Bond lengths, start to saddle to product (Å; atoms in order): O1-H9 0.96, 1.00, 2.17; C5-S6 1.78, 2.90, 3.75; O1-C5 3.18, 2.11, 1.37; S6-H9 3.10, 2.04, 1.34


C#CCC(C)(N)[O-] → CC(N)=O.[CH-]=C=C (dissociation)

15
reactant, positions in Å
C -0.061 -0.756 0.935
C 0.940 -0.223 -0.188
O 2.140 -0.712 0.044
N 0.420 -0.653 -1.538
C 0.878 1.317 -0.177
C -1.468 -0.403 0.785
C -2.620 -0.084 0.585
H 0.319 -0.388 1.888
H 0.055 -1.841 0.925
H -0.595 -0.717 -1.532
H 0.784 -1.595 -1.640
H -0.122 1.705 -0.395
H 1.573 1.674 -0.936
H 1.200 1.683 0.801
H -3.623 0.209 0.409

15
transition state, 0.48 eV above the reactant
C -0.336 -0.422 1.223
C 1.027 -0.174 -0.414
O 1.921 -1.035 -0.258
N 0.177 -0.295 -1.561
C 1.350 1.282 -0.111
C -1.624 -0.748 0.770
C -2.655 -0.991 0.142
H -0.288 0.484 1.825
H 0.233 -1.244 1.644
H -0.760 0.040 -1.359
H 0.092 -1.285 -1.755
H 0.466 1.919 -0.150
H 2.071 1.624 -0.861
H 1.806 1.349 0.874
H -3.658 -1.287 -0.044

15
product, -0.39 eV relative to the reactant
C -1.414 0.785 2.259
C 1.542 -0.800 -1.253
O 2.549 -1.286 -1.773
N 0.299 -1.245 -1.475
C 1.634 0.377 -0.308
C -1.827 0.379 1.046
C -2.065 -0.044 -0.145
H -1.121 1.811 2.439
H -1.390 0.104 3.100
H -0.549 -0.823 -1.027
H 0.208 -2.025 -2.103
H 0.694 0.571 0.205
H 1.922 1.255 -0.886
H 2.424 0.180 0.413
H -3.086 -0.023 -0.526

Bond lengths, start to saddle to product (Å; atoms in order): C1-C2 1.60, 2.14, 4.86


C=C/N=C1\CC=CN1C → C=C[N-]C1=CCC=[N+]1C ([1,2] hydrogen shift)

19
reactant, positions in Å
C 1.606 2.975 0.815
C 1.374 1.772 0.279
N 0.233 1.036 0.590
C 0.060 -0.076 -0.026
C 0.882 -0.784 -1.095
C 0.056 -2.007 -1.393
C -1.026 -1.985 -0.608
N -1.038 -0.860 0.219
C -2.081 -0.474 1.136
H 0.902 3.410 1.509
H 2.495 3.529 0.557
H 2.095 1.350 -0.419
H 1.876 -1.030 -0.716
H 1.018 -0.138 -1.964
H 0.310 -2.772 -2.103
H -1.833 -2.696 -0.538
H -2.530 0.468 0.829
H -2.838 -1.253 1.151
H -1.673 -0.342 2.138

19
transition state, 2.33 eV above the reactant
C 1.347 3.229 0.576
C 1.188 1.988 0.093
N 0.145 1.158 0.459
C 0.068 0.007 -0.151
C 0.799 -0.678 -1.162
C 0.173 -2.031 -1.319
C -0.929 -2.046 -0.457
N -0.964 -0.877 0.213
C -1.873 -0.540 1.286
H 0.639 3.641 1.282
H 2.185 3.833 0.264
H 1.928 1.616 -0.616
H 1.133 -1.983 -0.602
H 1.650 -0.338 -1.720
H 0.329 -2.696 -2.152
H -1.654 -2.820 -0.283
H -2.321 0.428 1.077
H -2.633 -1.313 1.357
H -1.321 -0.456 2.220

19
product, 1.46 eV relative to the reactant
C 1.096 3.375 0.452
C 1.071 2.106 0.015
N 0.116 1.187 0.399
C 0.204 0.000 -0.147
C 0.958 -0.732 -1.047
C 0.420 -2.116 -1.158
C -0.732 -2.094 -0.231
N -0.834 -0.932 0.313
C -1.835 -0.507 1.272
H 0.344 3.738 1.139
H 1.869 4.052 0.121
H 1.850 1.784 -0.677
H 1.106 -2.913 -0.843
H 1.800 -0.365 -1.604
H 0.065 -2.401 -2.156
H -1.418 -2.892 0.008
H -2.277 0.413 0.906
H -2.572 -1.296 1.385
H -1.340 -0.286 2.214

Changing bonds at start, saddle and product (Å; atoms numbered as listed): C5-H13 1.09, 1.46, 2.19; C6-H13 2.17, 1.20, 1.10